Calculated relative energies of isomers, eV (gas phase, electronic energies; best shapes found)

S=C1SCCC/C1=N\Cl  0.00
ClN1SC2=C1CCCS2  0.97 ± 0.03
C=CCC1C(=S)SN1Cl  1.35 ± 0.03

CCOC1=NNCC1  0.00
C=C/C(=N\N)OCC  0.60 ± 0.02
CCOC1(N=N)CC1  1.40 ± 0.02

CNCCC1(C=C=N)CS1  0.00
CNCCC(=C=CN)C=S  0.25 ± 0.03
CNC/C=C(\C#CN)CS  0.48 ± 0.03
CNCCC1(C#CN)CS1  0.50 ± 0.03
CNCCC(=C=C=N)CS  0.58 ± 0.03

CCC(=O)P  0.00
CCC(O)=P  0.22 ± 0.02
OC1(P)CC1  0.92 ± 0.02